Calculated reactions, lowest barriers found (electronic energies, gas phase; relative to separate molecules; products apart, ions in contact; closed-shell steps only; machine-learned potential)

reaction, reaction energy, barrier (kcal/mol)
CN(S)C(N)=S.OCc1ncc[nH]1>>CN(S)C(N)(S)OCc1ncc[nH]1,8.5 ± 0.9,41.0 ± 0.9
CCN(CS)C1CC1=S>>CC[NH+](C[S-])C1CC1=S,23.0 ± 0.7,31.3 ± 0.7
CCN(CS)C1CC1=S>>CCN(CS)[C@]12C[C@H]1S2,5.1 ± 0.6,41.5 ± 0.7
CCN(CS)C1CC1=S>>CCN(/C=C/C=S)CS,-29.1 ± 0.6,66.5 ± 2.1
CCCC1(N(S)CC)NO1>>CCCC(N)=O.CCN=S,-35.1 ± 2.1,31.9 ± 0.7
CCCC1(N(S)CC)NO1>>CCCC(=O)NN(S)CC,-38.9 ± 0.7,46.1 ± 2.1
CCCC1(N(S)CC)NO1>>CCC/C(=N\O)N(S)CC,-17.5 ± 0.7,55.3 ± 0.7
CC1=C(C)C(C)SCC1>>C=C(C)/C(C)=C/C.C=S,43.5 ± 0.7,49.1 ± 0.7
CC1=C(C)C(C)SCC1>>C=C(CCS)/C(C)=C/C,17.6 ± 0.6,62.9 ± 0.8
CC1=C(C)C(C)SCC1>>C=C/C(C)=C(/C)C(C)S,20.6 ± 0.6,78.5 ± 0.6
CC12CN1O2>>C=NC(C)=O,-71.9 ± 0.3,12.7 ± 2.0
CC12CN1O2>>C=C1CNO1,-11.5 ± 0.4,67.7 ± 0.5
O=C1NC(Cl)(C(=S)Cl)S1>>N=C(Cl)C(=S)Cl.O=C=S,0.1 ± 0.6,37.2 ± 2.1
O=C1NC(Cl)(C(=S)Cl)S1>>Cl.O=C1N=C(C(=S)Cl)S1,23.5 ± 0.6,42.2 ± 0.6
O=C1NC(Cl)(C(=S)Cl)S1>>N=C=O.S=C(Cl)C(=S)Cl,16.4 ± 0.6,44.2 ± 0.6
O=C1NC(Cl)(C(=S)Cl)S1>>O=C(Cl)NC(=S)C(=S)Cl,-3.2 ± 0.6,46.1 ± 0.7
O=C1NC(Cl)(C(=S)Cl)S1>>O=C1NC(Cl)=C(Cl)SS1,-11.1 ± 0.6,46.5 ± 2.1
O=C1NC(Cl)(C(=S)Cl)S1>>OC1=NC(Cl)(C(=S)Cl)S1,18.7 ± 0.6,65.7 ± 0.6
CC1N/C1=C(\N)OP>>CC1NC1=C=N.OP,26.2 ± 0.6,62.0 ± 0.6
CC1N/C1=C(\N)OP>>CCN=C=C(N)OP,-3.9 ± 0.6,64.3 ± 0.6
CC1N/C1=C(\N)OP>>C[C@H]1N[C@H]1C(=N)OP,-21.4 ± 0.6,64.5 ± 0.7
COC(=O)/C=C\[O-]>>CO.O=C=C=C[O-],24.5 ± 0.3,48.5 ± 0.3
COC(=O)/C=C\[O-]>>O=C(/C=C\[O-])CO,-6.0 ± 0.3,55.7 ± 0.3
COC(=O)/C=C\[O-]>>O=CCC(=O)C[O-],24.2 ± 0.3,61.2 ± 0.4
COC(=O)/C=C\[O-]>>CO/C=C\C(=O)[O-],7.6 ± 0.3,63.0 ± 0.3
COC(=O)/C=C\[O-]>>[CH2-]OC(=O)/C=C\O,48.0 ± 0.3,64.8 ± 0.3
COC(=O)/C=C\[O-]>>CC(C=O)C(=O)[O-],-20.9 ± 0.3,65.9 ± 0.4
COC(=O)/C=C\[O-]>>[O-]/C=C\C1(O)CO1,27.4 ± 0.3,71.3 ± 0.3